Lowest calculated barriers found (electronic energies, gas phase; reactants and products apart; closed-shell steps only; from a machine-learned potential)

C/C=C(\OC)C(C)C
→ CC=C=C(C)C.CO: barrier 82 ± 1 kcal/mol, ΔE = +27 ± 1 kcal/mol  (loss of methanol)
→ C/C=C/C(C)C.C=O: barrier 100 ± 1 kcal/mol, ΔE = +11 ± 1 kcal/mol  (loss of formaldehyde)

* * *

CCC/C(CN)=N\N
→ CCC/C(=C\N)NN: barrier 63 ± 1 kcal/mol, ΔE = +10 ± 1 kcal/mol  ([1,3] hydrogen shift)
→ C=C.C=C(CN)NN: barrier 68 ± 1 kcal/mol, ΔE = +36 ± 1 kcal/mol  (loss of ethylene)
→ C=C(CN)N=N.CC: barrier 75 ± 1 kcal/mol, ΔE = +28 ± 1 kcal/mol  (loss of ethane)
→ C=N.CCC/C=N/N: barrier 78 ± 2 kcal/mol, ΔE = +25 ± 1 kcal/mol

* * *

C=C=C(F)C(C)OC
→ C=C/C(F)=C/C.C=O: barrier 45 ± 1 kcal/mol, ΔE = -9 ± 1 kcal/mol  (loss of formaldehyde)
→ C=C/C(F)=C\C.C=O: barrier 46 ± 1 kcal/mol, ΔE = -8 ± 1 kcal/mol  (loss of formaldehyde)
→ C=COC.CC#CF: barrier 67 ± 1 kcal/mol, ΔE = +36 ± 1 kcal/mol
→ C=C=C(F)C=C.CO: barrier 70 ± 1 kcal/mol, ΔE = +16 ± 1 kcal/mol  (loss of methanol)
→ C=C=C=C(C)OC.F: barrier 73 ± 1 kcal/mol, ΔE = +10 ± 1 kcal/mol  (loss of hydrogen fluoride)
→ C=C(C)/C(F)=C/OC: barrier 82 ± 1 kcal/mol, ΔE = -18 ± 1 kcal/mol  ([1,3] shift of a group)
→ COC1CCC=C1F: barrier 103 ± 1 kcal/mol, ΔE = -30 ± 1 kcal/mol

* * *

C=NC1=NSC=C1.CNN1C(=O)C1=S
→ CNN1C(=O)C12CN=C1C=CSN1S2: barrier 28 ± 1 kcal/mol, ΔE = -2 ± 1 kcal/mol  ([4+2] cycloaddition)

* * *

C=C/C(=C(/C)C=O)C(C)OC
→ C/C=C(\C(C)=C=O)C(C)OC: barrier 31 ± 1 kcal/mol, ΔE = -1 ± 1 kcal/mol  ([1,5] hydrogen shift)
→ COC(C)C1(/C(C)=C\O)C=C1: barrier 70 ± 1 kcal/mol, ΔE = +38 ± 1 kcal/mol

* * *

C=C(C)C(N)PC(C)(O)O
→ C=C(C)C(N)PC(C)=O.O: barrier 34 ± 1 kcal/mol, ΔE = +9 ± 1 kcal/mol  (loss of water)
→ C=C(C)C(N)/P=C(/C)O.O: barrier 50 ± 1 kcal/mol, ΔE = +9 ± 1 kcal/mol  (loss of water)
→ CC(O)(O)P1C(N)C1(C)C: barrier 62 ± 2 kcal/mol, ΔE = 0 ± 1 kcal/mol
→ C=C(C)C(N)/P=C(\C)O.O: barrier 67 ± 1 kcal/mol, ΔE = +18 ± 1 kcal/mol  (loss of water)
→ C.C=C(C)C(N)PC(=O)O: barrier 85 ± 1 kcal/mol, ΔE = +1 ± 1 kcal/mol  (loss of methane)
→ CC1(C)CC(O)(O)PC1N: barrier 98 ± 1 kcal/mol, ΔE = -13 ± 1 kcal/mol
→ C=CC.CC(O)(O)PC=N: barrier 114 ± 1 kcal/mol, ΔE = +28 ± 1 kcal/mol  (loss of propene)

* * *

C#C[C@]1(CC)[C@@H](C)CP1S
→ C=C=C(CC)C(C)CP=S: barrier 14 ± 1 kcal/mol, ΔE = -4 ± 1 kcal/mol
→ C#C[C@H](CC)[C@@H](C)CP=S: barrier 55 ± 1 kcal/mol, ΔE = 0 ± 1 kcal/mol
→ C#C/C(CC)=P/S.C=CC: barrier 56 ± 1 kcal/mol, ΔE = +27 ± 1 kcal/mol  (retro-[2+2] cycloaddition)
→ C=C.C=C=C1C(C)CP1S: barrier 62 ± 1 kcal/mol, ΔE = +25 ± 1 kcal/mol  (loss of ethylene)

* * *

CC1(O)NC=C1CC=S
→ C/C(O)=C(/C=N)CC=S: barrier 29 ± 1 kcal/mol, ΔE = -27 ± 1 kcal/mol  (ring opening)
→ C/C(O)=C(\C=N)CC=S: barrier 31 ± 1 kcal/mol, ΔE = -23 ± 1 kcal/mol  (ring opening)
→ C[C@]1(O)N[C@@H]2SCC=C21: barrier 40 ± 1 kcal/mol, ΔE = -8 ± 1 kcal/mol
→ C[C@]1(O)N=C[C@]12C[C@H]2S: barrier 52 ± 1 kcal/mol, ΔE = +1 ± 1 kcal/mol

* * *

C=C(F)C(C)(C)CBr
→ C=C(F)C(C)(Br)CC: barrier 67 ± 1 kcal/mol, ΔE = 0 ± 1 kcal/mol
→ C#CC(C)(C)CBr.F: barrier 74 ± 1 kcal/mol, ΔE = +27 ± 1 kcal/mol  (loss of hydrogen fluoride)
→ C[C@]1(CBr)C[C@]1(C)F: barrier 88 ± 2 kcal/mol, ΔE = +7 ± 1 kcal/mol
→ C=C(F)CC(C)CBr: barrier 141 ± 1 kcal/mol, ΔE = 0 ± 1 kcal/mol

* * *

C#C[C@H]1C[C@H]1F.C=C(S)CBr
→ C=C(CC(=S)CBr)[C@H]1C[C@H]1F: barrier 22 ± 1 kcal/mol, ΔE = -41 ± 1 kcal/mol  (addition)

* * *

O/N=C1/CCCO1
→ [O-][N+]#CCCCO: barrier 55 ± 1 kcal/mol, ΔE = +23 ± 1 kcal/mol
→ O=C1CCCN1O: barrier 79 ± 2 kcal/mol, ΔE = -14 ± 1 kcal/mol  ([1,3] shift of a group)
→ ONC1=CCCO1: barrier 79 ± 1 kcal/mol, ΔE = +16 ± 1 kcal/mol  ([1,3] hydrogen shift)

* * *

C=CC(C)(Cl)Br.CC(=S)C1=CC1
→ CC1=C2C[C@H]2[C@@H]([C@](C)(Cl)Br)CS1: barrier 15 ± 1 kcal/mol, ΔE = -46 ± 1 kcal/mol  ([4+2] cycloaddition)
→ C=C(SC(C)=C1CC1)C(C)(Cl)Br: barrier 35 ± 1 kcal/mol, ΔE = -32 ± 1 kcal/mol  (addition)